Computed reactant, transition state and product (gas phase, no zero-point energy; from a machine-learned potential, ±0.6 kcal/mol)

C=C1C(Br)CBC1(C)C → CC(C)=C1CBCC1Br ([1,3] shift of a group)

21
reactant, positions in Å
C 1.2 -1.3 1.4
C 0.2 -0.7 0.7
C -1.2 -1.3 0.5
Br -2.4 -0.6 1.8
C -1.6 -0.9 -0.9
B -0.7 0.3 -1.3
C 0.4 0.5 -0.2
C -0.1 1.8 0.5
C 1.8 0.7 -0.7
H 2.2 -0.9 1.5
H 1.0 -2.2 2.0
H -1.2 -2.4 0.7
H -1.3 -1.7 -1.6
H -2.7 -0.9 -1.0
H -0.9 0.9 -2.3
H -1.2 1.7 0.8
H 0.0 2.7 -0.2
H 0.5 1.9 1.4
H 2.5 1.0 0.1
H 2.2 -0.2 -1.2
H 1.8 1.5 -1.4

21
transition state, 20.9 kcal/mol above the reactant
C 1.1 -1.6 -0.0
C 0.3 -0.7 0.6
C -1.1 -1.2 0.8
Br -2.2 -0.5 2.2
C -1.5 -1.0 -0.7
B -0.0 -0.5 -1.1
C 0.4 0.7 0.1
C -0.6 1.8 0.5
C 1.8 1.2 -0.1
H 2.1 -1.4 -0.3
H 0.8 -2.7 0.1
H -1.1 -2.3 1.0
H -2.0 -1.8 -1.2
H -2.3 -0.1 -0.8
H 0.6 -0.4 -2.0
H -1.6 1.4 0.5
H -0.5 2.6 -0.2
H -0.3 2.2 1.5
H 2.2 1.7 0.8
H 2.5 0.5 -0.5
H 1.7 2.0 -0.9

21
product, -5.7 kcal/mol relative to the reactant
C 0.5 -0.0 -1.6
C -0.0 0.1 -0.1
C -1.5 -0.3 -0.1
Br -2.6 1.3 -0.5
C -1.6 -1.3 -1.2
B -0.5 -1.0 -2.3
C 0.7 0.5 0.9
C 0.1 0.6 2.3
C 2.1 0.9 0.9
H 0.5 0.9 -2.1
H 1.5 -0.4 -1.6
H -1.8 -0.6 0.9
H -1.3 -2.3 -0.8
H -2.7 -1.5 -1.6
H -0.4 -1.4 -3.4
H -0.9 0.1 2.4
H 0.1 1.6 2.6
H 0.8 0.1 3.0
H 2.3 1.9 1.3
H 2.8 0.2 1.5
H 2.5 0.9 -0.2

Bond lengths, start to saddle to product (Å; atoms in order): B6–C7 1.57, 1.74, 3.73; C1–B6 3.67, 1.89, 1.57